Computed reactions, easiest found (gas phase, electronic energies; machine-learned potential, ±0.6 kcal/mol)

reactant: BC1=NC=C(C)NC1
product: BC(=C)/N=C\C(C)=N
barrier: 31.0 kcal/mol
reaction energy: 17.4 kcal/mol

reactant: BC1=NC=C(C)NC1
product: BC1CN=C(C)C=N1
barrier: 46.7 kcal/mol
reaction energy: 5.4 kcal/mol

reactant: BC1=NC=C(C)NC1
product: BC1=CNC(C)C=N1
barrier: 52.2 kcal/mol
reaction energy: -5.9 kcal/mol